Easiest reactions found, calculated (gas phase, electronic energies; products apart; from a machine-learned potential, ±0.7 kcal/mol)

reactant: C[C@@H](Cl)[C@]1(O)[C@@H](C)CP1N
product: C[C@@H]1C(=O)[C@@H](C)CP1N.Cl
barrier: 30.2 kcal/mol
reaction energy: -6.4 kcal/mol

reactant: C[C@@H](Cl)[C@]1(O)[C@@H](C)CP1N
product: CCCP(N)C(=O)C(C)Cl
barrier: 81.5 kcal/mol
reaction energy: -2.6 kcal/mol